Easiest reactions found, calculated (gas phase, no zero-point energy; reactants and products apart; closed-shell steps only; machine-learned potential, ±2 kJ/mol)

{
  "reactant": "B1NO1.FC1=CC(F)O1",
  "reactions_kj_mol": [
    {
      "product": "F[C@@H]1O[C@H](F)[C@H]1B1NO1",
      "reaction_energy": -193,
      "barrier": 83,
      "type": "addition"
    }
  ]
}
{
  "reactant": "C=[N+]=[N-].CC(=O)OCO[N+](=O)[O-]",
  "reactions_kj_mol": [
    {
      "product": "CC1(OCO[N+](=O)[O-])N=NCO1",
      "reaction_energy": -34,
      "barrier": 114,
      "type": "[3+2] cycloaddition"
    }
  ]
}
{
  "reactant": "CC(C#N)CC(=O)O",
  "reactions_kj_mol": [
    {
      "product": "CC1CC(=O)OC1=N",
      "reaction_energy": 8,
      "barrier": 270
    },
    {
      "product": "CC(C#N)C=C(O)O",
      "reaction_energy": 105,
      "barrier": 311,
      "type": "[1,3] hydrogen shift"
    },
    {
      "product": "CC(C#N)C=C=O.O",
      "reaction_energy": 167,
      "barrier": 334,
      "type": "loss of water"
    },
    {
      "product": "CC(C)C#N.O=C=O",
      "reaction_energy": -24,
      "barrier": 334,
      "type": "loss of carbon dioxide"
    },
    {
      "product": "CC1CC(=O)N=C1O",
      "reaction_energy": 3,
      "barrier": 426
    }
  ]
}